Dissociation: 12 computed examples (gas phase, electronic energies; products in contact)

(barrier, reaction energy; kJ/mol)
C=C(CC([O-])N(C)C)SC | C=C([CH2-])SC.CN(C)C=O | 93 ± 3 | 23 ± 3
C#CCC([O-])CC(=C)[Si](C)(C)C | C=C(CC=O)[Si](C)(C)C.[CH-]=C=C | 87 ± 4 | 61 ± 4
C=C(CC([O-])N(C)C)N(C)C | C=C([CH2-])N(C)C.CN(C)C=O | 70 ± 3 | 42 ± 3
C=C(CC#N)CC([O-])C#CC | C=C(CC#N)CC=O.[C-]#CC | 86 ± 3 | 74 ± 3
CNC(Br)C=C=CN | C/[NH+]=C/C=C=CN.[Br-] | 58 ± 2 | 11 ± 2
C=C(CC([O-])CN)c1ccncc1 | C=C([CH2-])c1ccncc1.NCC=O | 87 ± 4 | 80 ± 4
C=C(N)CC([O-])CC(=O)O | C=C(N)CC=O.C=C([O-])O | 71 ± 3 | 57 ± 3
C=CCC([O-])F | C=CCC=O.[F-] | 13 ± 2 | 7 ± 2
C#CC([O-])CC(=C)OC(F)(F)F | C=C(CC=O)OC(F)(F)F.[C-]#C | 75 ± 4 | 53 ± 4
C=C(F)CC([O-])O | C=C([CH2-])F.O=CO | 75 ± 2 | 64 ± 2
C=CCC([O-])OC | C=C[CH2-].COC=O | 91 ± 1 | 73 ± 1
C=C(Br)CC([O-])CC#N | C=C([CH2-])Br.N#CCC=O | 101 ± 3 | 87 ± 3